Lowest calculated barriers found (gas phase, electronic energies; products apart; ±0.3 kcal/mol)

# CC#CC=S
→ C=C=C=CS: barrier 54.8 kcal/mol, energy change 11.2 kcal/mol  ([1,5] hydrogen shift)
→ S=CC1=CC1: barrier 69.1 kcal/mol, energy change 20.9 kcal/mol
→ CC=C=C=S: barrier 79.6 kcal/mol, energy change -0.5 kcal/mol  ([1,3] hydrogen shift)
→ C=C=C=C=S.[H][H]: barrier 82.2 kcal/mol, energy change 39.8 kcal/mol  (loss of hydrogen)